Calculated reactions, lowest barriers found (gas phase, electronic energies; reactants and products apart; closed-shell steps only)

reaction, barrier, reaction energy (kcal/mol)
C[C@@]1(N=C=O)C[C@H]1Br -> C=CC(C)(Br)N=C=O | 40.5 ± 2.1 | -7.8 ± 0.6
C[C@@]1(N=C=O)C[C@H]1Br -> CC1=NC(=O)CC1Br | 55.7 ± 0.6 | -19.7 ± 0.6
C[C@@]1(N=C=O)C[C@H]1Br -> CC1=NC(=O)C(Br)C1 | 56.7 ± 0.6 | -18.1 ± 0.6
C[C@@]1(N=C=O)C[C@H]1Br -> C=C(Br)/C(C)=N\C=O | 62.7 ± 0.6 | +7.5 ± 0.6
C[C@@]1(N=C=O)C[C@H]1Br -> C=C(C)C(Br)OC#N | 66.9 ± 0.6 | +20.6 ± 0.6
C[C@@]1(N=C=O)C[C@H]1Br -> C=C1CC1Br.N#CO | 68.9 ± 0.6 | +54.7 ± 0.6
C[C@@]1(N=C=O)C[C@H]1Br -> CC1=CC1Br.N#CO | 71.3 ± 0.6 | +58.9 ± 0.6
CC#CCNC.NCC=O -> C=C=C(CNC)C(O)CN | 30.1 ± 0.7 | -15.3 ± 0.7
CC#CCNC.NCC=O -> CC#CCN(C)C(O)CN | 32.7 ± 0.7 | -14.9 ± 0.7
CC#CCNC.NCC=O -> CNC/C=C(\C)O/C=C/N | 39.5 ± 0.7 | -20.6 ± 0.7
CC#CCNC.NCC=O -> CNC/C(C=O)=C(\C)CN | 62.1 ± 0.7 | -36.3 ± 0.7
CC#CCNC.NCC=O -> CNC/C=C(/C)NCC=O | 82.1 ± 0.8 | -33.6 ± 0.7
CP1C2CN21.NC1CCOC1 -> CN1[C@@H](N[C@H]2CCOC2)P1C | 81.4 ± 0.9 | -30.5 ± 0.8
C/C=N\C=N.C=C=C1C=CN1 -> C=C=C1N=C[C@@H]1[C@H](C)NC=N | 23.6 ± 0.8 | -37.5 ± 0.8
C/C=N\C=N.C=C=C1C=CN1 -> C=C=C1NC[C@@H]1[C@H](C)N=C=N | 23.8 ± 0.9 | -38.2 ± 0.8
C/C=N\C=N.C=C=C1C=CN1 -> C=C=C1N=C[C@@H]1[C@H](N)/N=C\C | 24.3 ± 0.8 | -25.3 ± 0.8
C/C=N\C=N.C=C=C1C=CN1 -> C=C(C1=[NH+]C=C1)C(C)/N=C/[NH-] | 24.9 ± 2.1 | +6.5 ± 2.2
C/C=N\C=N.C=C=C1C=CN1 -> C=C1C2=C[C@@H](N2)N[C@H]1/N=C\C | 29.3 ± 0.8 | +1.6 ± 0.8
O=CCC1=CN1O -> O=CCC1(O)C=N1 | 20.6 ± 0.5 | -56.5 ± 0.5
O=CCC1=CN1O -> O=CCC1=NC1O | 21.0 ± 0.5 | -56.3 ± 0.5
O=CCC1=CN1O -> O.O=C/C=C1C=N/1 | 30.6 ± 0.5 | -33.8 ± 0.5
O=CCC1=CN1O -> O.O=C/C=C1C=N\1 | 30.9 ± 0.5 | -34.1 ± 0.5
O=CCC1=CN1O -> C=C(CC=O)N=O | 35.3 ± 2.1 | -36.0 ± 0.5
C=C(N)N(C)/N=C(\N)SC -> CS/C(N)=N/N(C)C(C)=N | 56.8 ± 0.7 | -8.5 ± 0.7
C=C(N)N(C)/N=C(\N)SC -> C=C(N)N(C)/N=C(\[NH-])[SH+]C | 62.8 ± 0.7 | +52.7 ± 0.7
C=C(N)N(C)/N=C(\N)SC -> C=NC(=C)N.CSC(=N)N | 69.1 ± 0.7 | +0.7 ± 0.7